Lowest calculated barriers found (gas phase, no zero-point energy; reactants and products apart; closed-shell steps only; from a machine-learned potential)

Reactant: C=NC1=C(O)C(C)=CC1
Product: C/N=C1/CC=C(C)C1=O
Barrier: 31.3 ± 0.6 kcal/mol
Reaction energy: -6.2 ± 0.6 kcal/mol

Reactant: C=NC1=C(O)C(C)=CC1
Product: C=NC1=CCC(C)=C1O
Barrier: 38.7 ± 0.6 kcal/mol
Reaction energy: 4.9 ± 0.6 kcal/mol

Reactant: C=NC1=C(O)C(C)=CC1
Product: C=NC1C=CC(C)=C1O
Barrier: 41.7 ± 0.6 kcal/mol
Reaction energy: 12.8 ± 0.6 kcal/mol

Reactant: C=NC1=C(O)C(C)=CC1
Product: C=NC1CC=C(C)C1=O
Barrier: 73.6 ± 0.6 kcal/mol
Reaction energy: -4.6 ± 0.6 kcal/mol

* * *

Reactant: CC(=O)C/C=N/N
Product: C=C=O.C=CNN
Barrier: 56.1 ± 0.5 kcal/mol
Reaction energy: 36.2 ± 0.5 kcal/mol

Reactant: CC(=O)C/C=N/N
Product: CC(=O)/C=C\NN
Barrier: 56.8 ± 0.5 kcal/mol
Reaction energy: -1.9 ± 0.5 kcal/mol

Reactant: CC(=O)C/C=N/N
Product: CC(=O)CC#N.N
Barrier: 60.7 ± 0.5 kcal/mol
Reaction energy: -18.5 ± 0.5 kcal/mol

Reactant: CC(=O)C/C=N/N
Product: C/C(O)=C/C=N/N
Barrier: 67.3 ± 0.5 kcal/mol
Reaction energy: -1.3 ± 0.5 kcal/mol

Reactant: CC(=O)C/C=N/N
Product: C=C(O)C/C=N/N
Barrier: 69.1 ± 0.5 kcal/mol
Reaction energy: 10.5 ± 0.5 kcal/mol

* * *

Reactant: C/C(N)=C/O.COP(C)C=O
Product: COP(C)[C@@H](O)[C@@H](O)C(C)=N
Barrier: 6.2 ± 0.8 kcal/mol
Reaction energy: -21.8 ± 0.8 kcal/mol

Reactant: C/C(N)=C/O.COP(C)C=O
Product: COP(C)COC(O)C(C)=N
Barrier: 35.4 ± 0.8 kcal/mol
Reaction energy: -16.6 ± 0.8 kcal/mol

* * *

Reactant: C=C([SiH3])SN.CSCC(C)=O
Product: C=C([SiH2]OC(C)CSC)SN
Barrier: 32.9 ± 0.8 kcal/mol
Reaction energy: -40.2 ± 0.8 kcal/mol

Reactant: C=C([SiH3])SN.CSCC(C)=O
Product: CSCC(C)(O)CC(=[SiH2])SN
Barrier: 45.4 ± 0.8 kcal/mol
Reaction energy: 7.4 ± 0.8 kcal/mol

Reactant: C=C([SiH3])SN.CSCC(C)=O
Product: CC(=O)CSCCC([SiH3])SN
Barrier: 82.1 ± 0.8 kcal/mol
Reaction energy: -21.2 ± 0.8 kcal/mol

* * *

Reactant: NC1CCC(F)=C(O)C1
Product: F.NC1CCC(=C=O)C1
Barrier: 65.0 ± 0.6 kcal/mol
Reaction energy: 15.2 ± 0.6 kcal/mol

Reactant: NC1CCC(F)=C(O)C1
Product: O[C@@]12C[C@@H](CC[C@H]1F)N2
Barrier: 77.6 ± 2.1 kcal/mol
Reaction energy: 9.9 ± 0.6 kcal/mol

Reactant: NC1CCC(F)=C(O)C1
Product: NC1C=C=C(F)CC1.O
Barrier: 91.6 ± 0.6 kcal/mol
Reaction energy: 58.3 ± 0.6 kcal/mol

Reactant: NC1CCC(F)=C(O)C1
Product: F.NC1CC=C=C(O)C1
Barrier: 96.6 ± 0.6 kcal/mol
Reaction energy: 52.5 ± 0.7 kcal/mol

Reactant: NC1CCC(F)=C(O)C1
Product: CC(N)CCC(F)=C=O
Barrier: 99.1 ± 0.6 kcal/mol
Reaction energy: 30.2 ± 0.6 kcal/mol

Reactant: NC1CCC(F)=C(O)C1
Product: C/C(O)=C(/F)CCC=N
Barrier: 103.9 ± 0.6 kcal/mol
Reaction energy: 17.1 ± 0.6 kcal/mol

Reactant: NC1CCC(F)=C(O)C1
Product: CC/C(F)=C(/O)CC=N
Barrier: 104.2 ± 0.7 kcal/mol
Reaction energy: 18.2 ± 0.6 kcal/mol

* * *

Reactant: C#CC(C)CS.CSC(=O)CO
Product: CSC(O)(C=C=C(C)CS)CO
Barrier: 34.6 ± 0.8 kcal/mol
Reaction energy: -8.1 ± 0.8 kcal/mol

Reactant: C#CC(C)CS.CSC(=O)CO
Product: C#C[C@@H](C)CS[C@@](O)(CO)SC
Barrier: 42.1 ± 0.8 kcal/mol
Reaction energy: -3.1 ± 0.8 kcal/mol

Reactant: C#CC(C)CS.CSC(=O)CO
Product: CS/C(=C\O)O/C=C/C(C)CS
Barrier: 46.5 ± 0.8 kcal/mol
Reaction energy: -9.7 ± 0.8 kcal/mol

Reactant: C#CC(C)CS.CSC(=O)CO
Product: C#CC(C)CSC(=O)SC.CO
Barrier: 73.7 ± 0.8 kcal/mol
Reaction energy: -1.2 ± 0.8 kcal/mol